Isomers, calculated energies in kcal/mol (gas phase, electronic energies; best shapes found; ±0.7 kcal/mol)

CC/N=C(\N)N(C)C(C)F  0.0
CCN(/C(N)=N/C)C(C)F  0.3
CC[NH+](C(=N)[N-]C)C(C)F  28.2